Easiest reactions found, calculated (gas phase, no zero-point energy; relative to separate molecules; products apart, ions in contact)

Reactions of C=CN(C)C.O=C(O)Cc1ccc(F)cc1

| product | barrier (kcal/mol) | reaction energy (kcal/mol) | kind |
|---|---|---|---|
| CC=[N+](C)C.[O-]/C(O)=C\c1ccc(F)cc1 | 23.6 ± 1.1 | 18.5 ± 1.1 | hydrogen transfer between molecules |

Reactions of C/C=C/OC(C)(C)O

| product | barrier (kcal/mol) | reaction energy (kcal/mol) | kind |
|---|---|---|---|
| CC(C)=O.CCC=O | 33.1 ± 0.3 | 0.7 ± 0.3 | loss of acetone |
| C/C=C/O.CC(C)=O | 44.4 ± 0.3 | 9.4 ± 0.3 | loss of acetone |
| C=C(C)O.CCC=O | 47.0 ± 0.3 | 11.7 ± 0.3 |  |
| C.C/C=C/OC(C)=O | 81.7 ± 0.3 | -2.2 ± 0.3 | loss of methane |

Reactions of BO.O=C(O)CC(F)(F)F

| product | barrier (kcal/mol) | reaction energy (kcal/mol) | kind |
|---|---|---|---|
| O=C(CC(F)(F)F)OBO.[H][H] | 6.3 ± 0.7 | -24.1 ± 0.7 |  |
| O=C(CC(F)(F)F)O[BH2-][OH2+] | 19.2 ± 0.7 | -11.2 ± 0.7 | addition |
| OC1(CC(F)(F)F)O[BH2-][OH+]1 | 20.0 ± 0.8 | 14.9 ± 0.7 | [2+2] cycloaddition |
| BOC(O)(O)CC(F)(F)F | 41.4 ± 0.7 | 2.3 ± 0.7 | addition |

Reactions of O=C(O)CF.Oc1ccccc1

| product | barrier (kcal/mol) | reaction energy (kcal/mol) | kind |
|---|---|---|---|
| O=C1C=CC=CC1C(O)(O)CF | 32.5 ± 0.9 | 13.0 ± 0.8 | addition |
| O=C(CF)OC1(O)C=CC=CC1 | 41.9 ± 0.8 | 16.9 ± 0.8 | addition |
| O.O=C(CF)Oc1ccccc1 | 43.4 ± 0.8 | 2.8 ± 0.8 |  |
| O[C@]1(CF)O[C@@]2(O)C=C[C@@H]1C=C2 | 45.6 ± 0.9 | 31.2 ± 0.9 | [4+2] cycloaddition |
| O=C(CF)OC1(O)C=CCC=C1 | 47.9 ± 0.9 | 19.4 ± 0.8 | addition |
| O=C(CF)OC1CC=CC=C1O | 49.4 ± 0.8 | 15.0 ± 0.8 | addition |
| OC1=C[C@H]2C=C[C@@H]1[C@@](O)(CF)O2 | 49.9 ± 0.9 | 34.7 ± 0.9 | [4+2] cycloaddition |
| OC1=CC=CC(O/C(O)=C/F)C1 | 64.5 ± 0.8 | 44.1 ± 0.8 | addition |

Reactions of CB(N=O)C(C)(C)C=O

| product | barrier (kcal/mol) | reaction energy (kcal/mol) | kind |
|---|---|---|---|
| CB1ON1C(C)(C)C=O | 35.6 ± 2.1 | -29.0 ± 2.1 |  |
| C=C(C)B(C)N=O.C=O | 80.5 ± 2.1 | 28.7 ± 2.1 | loss of formaldehyde |
| CB(CC(C)C=O)N=O | 84.0 ± 2.1 | 0.2 ± 2.1 |  |
| CC1(C)B(N=O)CC1O | 89.1 ± 2.1 | 15.8 ± 2.1 |  |

Reactions of COC(=O)CC(=O)O.Oc1ccccc1

| product | barrier (kcal/mol) | reaction energy (kcal/mol) | kind |
|---|---|---|---|
| COC(=O)CC(O)(O)C1C=CC=CC1=O | 37.1 ± 0.7 | 13.6 ± 0.6 | addition |